Isomers, calculated energies in kcal/mol (gas phase, electronic energies; best shapes found; ±0.6 kcal/mol)

isomer,energy
CC[C@@]1(C)[BH2-][C@@]1(S)C#[O+],0.0
B[C@](C)(CC)[C@@H]1SC1=O,2.5
BC(C)(CC)C(=S)C=O,4.8
C=C([BH2-]C(S)C#[O+])CC,16.4
CCC1(C)[BH2-]SC1=C=[OH+],45.2